Calculated reactions, lowest barriers found (gas phase, electronic energies; products apart; from a machine-learned potential)

reaction, barrier, reaction energy (eV)
C[C@@]1(Cl)O[C@H](O)[C@H]1SP>>CC1=C(SP)C(O)O1.Cl,1.76 ± 0.03,0.92 ± 0.03
C[C@@]1(Cl)O[C@H](O)[C@H]1SP>>C=C1O[C@H](O)[C@H]1SP.Cl,1.88 ± 0.03,0.90 ± 0.03
C[C@@]1(Cl)O[C@H](O)[C@H]1SP>>C[C@](O)(Cl)[C@@H](C=O)SP,1.91 ± 0.03,-0.48 ± 0.03
C[C@@]1(Cl)O[C@H](O)[C@H]1SP>>CC(=O)[C@H](SP)[C@@H](O)Cl,2.00 ± 0.03,-0.57 ± 0.03
C[C@@]1(Cl)O[C@H](O)[C@H]1SP>>CC(=O)Cl.O/C=C/SP,2.18 ± 0.03,0.26 ± 0.03
C[C@@]1(Cl)O[C@H](O)[C@H]1SP>>C/C(Cl)=C\SP.O=CO,2.27 ± 0.03,-0.14 ± 0.03
O=CC1(F)CC=C(O)SS1>>C=CC(=O)SS/C(F)=C\O,2.26 ± 0.03,0.20 ± 0.03
O=CC1(F)CC=C(O)SS1>>O=CC1(F)CCC(=O)SS1,2.34 ± 0.03,-0.72 ± 0.03
O=CC1(F)CC=C(O)SS1>>O=C=CCC(F)(C=O)SS,2.40 ± 0.03,0.41 ± 0.03
O=CC1(F)CC=C(O)SS1>>O=C/C(F)=C/C=C(/O)SS,2.43 ± 0.09,0.32 ± 0.03
O=CC1(F)CC=C(O)SS1>>O=C/C(F)=C\C=C(\O)SS,2.53 ± 0.09,0.41 ± 0.03
O=CC1(F)CC=C(O)SS1>>O[C@@]12C=C[C@@](F)(CO1)SS2,2.92 ± 0.03,0.11 ± 0.03
O=CC1(F)CC=C(O)SS1>>O[C@H]1[C@@]2(F)C=C[C@]1(O)SS2,3.02 ± 0.09,0.03 ± 0.03